Computed barriers and reaction energies (gas phase, electronic energies; products apart; closed-shell steps only; ±0.6 kcal/mol)

reactant: C[C@:1]1([OH:2])[C@H](S)[O:3]1
product: C[C:1](C(S)[OH:3])=[O:2]
bonds: broken C1–O3, O2–H4; formed O3–H4
barrier: 33.5 kcal/mol
reaction energy: -20.2 kcal/mol

reactant: C[C@@]1(O)[O:1][C@H:2]1[SH:3]
product: CC(O)([OH:1])[CH:2]=[S:3]
bonds: broken O1–C2, S3–H4; formed O1–H4
barrier: 37.5 kcal/mol
reaction energy: -13.6 kcal/mol

reactant: C#C[CH:1]([OH:2])[C:3](=C=[O:4])C=S
product: C#C[CH:1]=[O:2].S=C[C:3]#C[OH:4]
bonds: broken C1–C3, O2–H5; formed O4–H5
barrier: 56.5 kcal/mol
reaction energy: 52.1 kcal/mol

reactant: O=C=C(C=S)[CH:3]([C:2]#[CH:1])[OH:4]
product: O=C=C(C=S)[C:3]([CH:2]=[CH2:1])=[O:4]
bonds: broken C3–H5, O4–H6; formed C1–H6, C2–H5
barrier: 67.2 kcal/mol
reaction energy: -34.0 kcal/mol

reactant: O=[C:4]=[C:3](C=[S:5])C(O)[C:2]#[CH:1]
product: O=[C:4]1[C@@:2]23[C@H](O)[C@@:3]21[CH-][S+:5]=[CH:1]3
bonds: formed C1–S5, C2–C3, C2–C4
barrier: 67.7 kcal/mol
reaction energy: 38.4 kcal/mol

reactant: O=[C:4]=[C:3](C=[S:5])C(O)[C:2]#[CH:1]
product: O=[C:4]1[C@:2]23[C@H](O)[C@:3]21[CH-][S+:5]=[CH:1]3
bonds: formed C1–S5, C2–C3, C2–C4
barrier: 68.9 kcal/mol
reaction energy: 39.5 kcal/mol

reactant: C#CC([OH:1])[C:2](C=S)=[C:3]=O
product: C#C[C@@H]1[O:1][C:3](=O)[C@@H:2]1C=S
bonds: broken O1–H4; formed O1–C3, C2–H4
barrier: 70.1 kcal/mol
reaction energy: -5.8 kcal/mol

reactant: CP(C)(=O)C/[CH:1]=C/[CH2:2][O:3][CH3:4]
product: CP(C)(=O)C[CH2:1]C=[CH2:2].[O:3]=[CH2:4]
bonds: broken C2–O3, C4–H5; formed C1–H5
barrier: 51.0 kcal/mol
reaction energy: 10.6 kcal/mol

reactant: COC/C=C/[CH2:1]P(C)(C)=[O:2]
product: COC/C=C/[CH:1]=P(C)(C)[OH:2]
bonds: broken C1–H3; formed O2–H3
barrier: 56.8 kcal/mol
reaction energy: 31.7 kcal/mol

reactant: CO[CH2:1]/C=C/CP(C)(C)=[O:2]
product: CO[CH-:1]/C=C/C[P+](C)(C)[OH:2]
bonds: broken C1–H3; formed O2–H3
barrier: 62.4 kcal/mol
reaction energy: 61.3 kcal/mol

reactant: COC/[CH:2]=[CH:1]/C[P:3](C)(C)=[O:4]
product: COC[CH:2]1[CH:1]2C[P:3]2(C)(C)[O:4]1
bonds: formed C1–P3, C2–O4
barrier: 62.6 kcal/mol
reaction energy: 58.5 kcal/mol